Isomers by computed energy, kcal/mol (gas phase, no zero-point energy; best shapes found; from a machine-learned potential)

| isomer | energy |
|---|---|
| O=CC1CC(=O)C(O)=C1CF | 0.0 |
| O=CC1(O)C(=O)CC=C1CF | 9.5 ± 0.8 |
| O=C1C[C@@H](/C=C\F)[C@@H](O)C1=O | 16.6 ± 0.8 |
| O=C1C[C@H]2/C(=C\F)[C@]1(O)[C@@H]2O | 32.5 ± 0.8 |

| isomer | energy |
|---|---|
| CCC1=C(OC)CCSC1 | 0.0 |
| C=C(CC)/C(=C\CS)OC | 17.3 ± 0.7 |
| C=C(CC)/C(CC[S-])=[O+]/C | 54.0 ± 2.1 |

| isomer | energy |
|---|---|
| COc1cnc(OC)o1 | 0.0 |
| COC(=O)[NH+]=C=C(C)[O-] | 13.9 ± 0.6 |
| COC#CNC(=O)OC | 27.6 ± 0.6 |
| COC#C/N=C(/O)OC | 45.3 ± 0.6 |
| COc1[c-][nH+]c(OC)o1 | 50.2 ± 0.6 |

| isomer | energy |
|---|---|
| CC/C(=N\C(C)SC)C(C)C | 0.0 |
| CC/C(=N\CCSC)C(C)C | 2.1 ± 0.8 |
| CCC(NC(C)SC)=C(C)C | 3.9 ± 0.8 |